Calculated reactions, lowest barriers found (gas phase, electronic energies; products apart; ±0.6 kcal/mol)

Reactant: CON(C)C#CCl
Product: C=O.CN=C=CCl
Barrier: 26.2 kcal/mol
Reaction energy: -39.9 kcal/mol

* * *

Reactant: C/N=C1\OC(C)(C)C1C
Product: CC=C(C)C.CN=C=O
Barrier: 47.7 kcal/mol
Reaction energy: 2.0 kcal/mol